Calculated reaction path (electronic energies, gas phase; machine-learned potential, ±0.018 eV)

CC#CC#CN → CC#CC=C=N

Reactant (Å):
C 1.314 2.611 0.890
C 0.725 1.345 0.475
C 0.239 0.293 0.125
C -0.307 -0.899 -0.276
C -0.798 -1.943 -0.640
N -1.284 -3.150 -1.012
H 2.039 2.951 0.152
H 1.825 2.506 1.845
H 0.550 3.380 0.994
H -1.273 -3.309 -2.007
H -2.183 -3.371 -0.613

Transition state (Å), 3.12 eV above it:
C -2.177 -1.746 0.541
C -0.982 -0.944 0.334
C 0.014 -0.266 0.161
C 1.159 0.442 0.005
C 1.988 1.320 -0.347
N 3.041 2.197 -0.387
H -2.346 -2.411 -0.304
H -2.076 -2.355 1.438
H -3.054 -1.111 0.660
H 1.575 2.266 -0.883
H 3.462 2.155 -1.316

Product (Å), at -0.35 eV:
C -2.087 -1.070 0.950
C -0.940 -0.583 0.191
C 0.012 -0.179 -0.432
C 1.116 0.287 -1.200
C 2.158 0.881 -0.649
N 3.182 1.311 -0.140
H -2.620 -1.835 0.390
H -1.767 -1.503 1.896
H -2.783 -0.260 1.166
H 1.113 0.178 -2.275
H 3.219 2.317 0.004

Bond lengths, start to saddle to product (Å; atoms in order): N6-H10 1.01, 1.55, 3.18; C4-H10 3.12, 2.07, 1.08